Calculated relative energies of isomers, kcal/mol (gas phase, no zero-point energy; best shapes found; ±0.6 kcal/mol)

| isomer | energy |
|---|---|
| C#COC(=O)/C(O)=C\C(C)N | 0.0 |
| C#CO[C@@]1(O)C(=O)[C@H]1[C@@H](C)N | 40.7 |
| C[C@@H](N)[C@H]1C(O)=C1OC=C=O | 43.9 |

---

| isomer | energy |
|---|---|
| C=C/N=C(\C)OCN | 0.0 |
| CC1CC(OCN)=N1 | 4.8 |
| C=C(/N=C/C)OCN | 7.0 |
| C=CNC(=C)OCN | 11.7 |

---

| isomer | energy |
|---|---|
| N=C[C@@H]1S[C@@H]1N | 0.0 |
| NN/C=C/C=S | 18.0 |
| N/N=C/C1CS1 | 18.5 |
| C1SC1C1NN1 | 33.4 |
| NN[C@@H]1[C@H]2S[C@@H]12 | 53.3 |

---

| isomer | energy |
|---|---|
| C/C(S)=C/C(CO)=P\O | 0.0 |
| CC1(S)C=C(CO)P1O | 0.9 |
| CC(=S)/C=C(/CO)PO | 6.7 |
| C[C@@H]1S[C@H]1/C(CO)=[PH+]\[O-] | 12.8 |